Loss of water, calculated barrier and reaction energy (gas phase, no zero-point energy; products apart; closed-shell steps only; machine-learned potential)

barrier, reaction energy in kcal/mol
- CC12CCN(C1=S)C(O)(O)C2 → CC12CCN(C(=O)C1)C2=S.O: 43.1 ± 0.8, +10.3 ± 0.8
- CCOC(O)=C=CN → CCOC#CC=N.O: 50.4 ± 0.6, +23.3 ± 0.6
- O[C@H]1NC[C@H]1[SiH3] → O.[SiH3]C1C=NC1: 55.6 ± 0.4, +15.3 ± 0.4
- CCC(O)NS → CC/C=N/S.O: 57.4 ± 0.4, +10.3 ± 0.4
- C[C@@H](F)[C@H](CBr)N[C@H](C)O → C/C=N/[C@@H](CBr)[C@@H](C)F.O: 59.6 ± 0.7, +8.5 ± 0.7
- C[C@H](O)[C@H](O)[C@@H](S)NO → C[C@H](O)[C@H](O)C(=N)S.O: 62.4 ± 0.6, -30.6 ± 0.6
- CC1=C(O)C1O → C=C1C=C1O.O: 62.6 ± 0.3, +20.5 ± 0.2
- C[C@H](S)[C@](C)(O)CC#N → C/C(=C\C#N)C(C)S.O: 65.1 ± 0.6, +14.0 ± 0.6
- C=C(O)PC(C)C → C=C=PC(C)C.O: 65.3 ± 0.5, +22.7 ± 0.5
- C[C@H]1CC[C@](C)(O)[C@H]1C → C=C1CC[C@H](C)[C@@H]1C.O: 65.8 ± 0.4, +13.2 ± 0.4
- CC=C=C(C)C(O)CC → CC=C=C(C)/C=C/C.O: 69.0 ± 0.4, +9.2 ± 0.4
- C=C[C@H](CC)C[C@H](C)O → C=CC(/C=C/C)CC.O: 70.8 ± 0.4, +13.2 ± 0.4
- CC#CC(O)/C=C(/C)S → C=C=C=C/C=C(/C)S.O: 70.9 ± 0.6, +15.1 ± 0.6
- C[C@H]1C(=N)C[C@H]1C(O)O → CC1C(=N)C/C1=C\O.O: 72.8 ± 0.6, +19.6 ± 0.6
- OC1COCC=C1Cl → ClC1=CCOC=C1.O: 74.4 ± 0.6, +10.6 ± 0.6